Computed reactant, transition state and product (electronic energies, gas phase; ±2 kJ/mol)

NC1(SC(=C=C=O)OCl)CC1 → NC1(SC(=O)C(Cl)=C=O)CC1 ([1,3] shift of a group)

17
reactant, positions in Å
N 1.124 1.751 -0.136
C 0.968 0.440 0.397
S 0.396 -0.899 -0.666
C -1.285 -0.531 -0.960
C -2.105 -1.270 -1.707
C -1.987 -2.379 -2.368
O -2.049 -3.351 -3.003
O -1.647 0.622 -0.335
Cl -3.260 1.077 -0.580
C 0.634 0.341 1.855
C 2.013 -0.020 1.377
H 0.228 2.138 -0.399
H 1.724 1.749 -0.951
H -0.018 -0.461 2.167
H 0.512 1.284 2.365
H 2.809 0.685 1.557
H 2.291 -1.063 1.381

17
transition state, 65 kJ/mol above the reactant
N 1.175 1.737 -0.101
C 1.023 0.425 0.420
S 0.402 -0.888 -0.645
C -1.268 -0.386 -0.891
C -2.070 -1.185 -1.658
C -2.091 -2.279 -2.345
O -2.254 -3.231 -2.994
O -1.640 0.692 -0.352
Cl -3.643 0.851 -0.946
C 0.714 0.308 1.881
C 2.078 -0.073 1.373
H 0.274 2.143 -0.314
H 1.744 1.745 -0.936
H 0.053 -0.485 2.195
H 0.619 1.246 2.405
H 2.894 0.612 1.549
H 2.334 -1.121 1.353

17
product, -252 kJ/mol relative to the reactant
N 1.287 1.707 -0.095
C 1.047 0.395 0.389
S 0.213 -0.791 -0.686
C -1.395 -0.030 -0.726
C -2.394 -0.780 -1.497
C -2.126 -1.945 -2.078
O -1.904 -2.956 -2.587
O -1.658 1.015 -0.180
Cl -3.991 -0.160 -1.676
C 0.800 0.250 1.859
C 2.098 -0.227 1.265
H 0.408 2.181 -0.260
H 1.819 1.694 -0.955
H 0.087 -0.493 2.179
H 0.813 1.171 2.419
H 2.977 0.376 1.426
H 2.260 -1.293 1.193

Bond lengths, start to saddle to product (Å; atoms in order): O8-Cl9 1.69, 2.10, 3.01; C5-Cl9 2.85, 2.67, 1.72


O=C(F)C1=CC(Cl)O1 → O=C(F)C(=O)/C=C/Cl (ring opening)

10
reactant, positions in Å
O 2.111 0.694 -1.671
C 0.934 0.615 -1.570
F 0.105 0.939 -2.564
C 0.201 0.165 -0.381
C 0.515 -0.314 0.829
C -0.966 -0.467 1.033
Cl -1.714 0.480 2.297
O -1.181 0.115 -0.293
H 1.401 -0.527 1.395
H -1.363 -1.476 1.059

10
transition state, 89 kJ/mol above the reactant
O 2.160 0.442 -1.582
C 0.980 0.354 -1.622
F 0.303 0.353 -2.770
C 0.081 0.256 -0.440
C 0.407 -0.110 0.836
C -0.935 -0.373 1.256
Cl -1.551 0.172 2.741
O -1.203 0.442 -0.519
H 1.318 -0.136 1.404
H -1.518 -1.176 0.829

10
product, -102 kJ/mol relative to the reactant
O 2.202 0.353 -1.126
C 1.106 0.257 -1.563
F 0.849 0.311 -2.862
C -0.170 0.061 -0.733
C 0.061 -0.031 0.716
C -0.990 -0.193 1.524
Cl -0.842 -0.313 3.219
O -1.243 -0.001 -1.283
H 1.071 0.036 1.091
H -2.000 -0.258 1.148

Changing bonds at start, saddle and product (Å; atoms numbered as listed): C6-O8 1.46, 1.97, 2.82


BrC#CNC1CCN1 → NCC/C=N\C#CBr

15
reactant, positions in Å
Br -1.064 -1.184 -4.725
C -0.249 -0.776 -3.180
C 0.336 -0.479 -2.167
N 0.962 -0.086 -1.036
C 0.132 0.484 0.004
C -0.760 -0.406 0.895
C -0.211 0.429 2.066
N 0.909 0.843 1.186
H 1.620 -0.757 -0.663
H -0.434 1.303 -0.448
H -1.829 -0.389 0.712
H -0.398 -1.432 0.912
H 0.100 -0.096 2.965
H -0.884 1.246 2.332
H 1.206 1.807 1.247

15
transition state, 181 kJ/mol above the reactant
Br -0.518 -2.436 -4.261
C -0.035 -1.622 -2.723
C 0.411 -0.789 -1.951
N 0.886 0.031 -1.024
C -0.035 0.794 -0.228
C -1.047 0.005 0.639
C -0.122 0.235 1.850
N 0.893 0.896 0.970
H 1.519 0.137 0.229
H -0.377 1.743 -0.643
H -2.030 0.458 0.738
H -1.140 -1.026 0.312
H 0.280 -0.638 2.355
H -0.522 0.932 2.580
H 1.277 1.789 1.254

15
product, -42 kJ/mol relative to the reactant
Br 0.375 -3.344 -3.263
C 0.300 -1.656 -2.669
C 0.248 -0.520 -2.258
N 0.273 0.781 -1.915
C -0.230 1.152 -0.796
C -0.903 0.291 0.223
C -0.312 0.510 1.609
N 1.119 0.230 1.569
H 1.281 -0.727 1.283
H -0.155 2.213 -0.575
H -1.968 0.539 0.241
H -0.815 -0.756 -0.069
H -0.868 -0.096 2.331
H -0.441 1.555 1.898
H 1.532 0.338 2.486

Changing bonds at start, saddle and product (Å; atoms numbered as listed): N4-H9 1.01, 1.41, 3.68; C5-N8 1.46, 1.52, 2.88; N8-H9 2.55, 1.23, 1.01